Loss of methane: 10 computed examples (electronic energies, gas phase; products apart, ions in contact; closed-shell steps only; from a machine-learned potential)

(reaction energy, barrier; kcal/mol)
- C=CC1OCNC1(C)C → C.C=CC1OCN=C1C: 10.0 ± 0.6, 85.6 ± 2.1
- C[C@H]1C=C[C@H](F)[C@H](C)C1 → C.CC1CC=CC=C1F: 17.9 ± 0.6, 82.3 ± 0.6
- CC([O-])(F)CC#N → C.N#C/C=C(\[O-])F: -9.9 ± 0.5, 58.7 ± 0.5
- CC(C)C(C)N=C=N → C.CC(C)/C=N/C#N: 13.0 ± 0.6, 88.0 ± 0.6
- COC1(C)CCSB1C → C.CB1OC(C)=CCS1: -25.6 ± 0.6, 64.4 ± 2.1
- CC/C(O)=N\O → C.C=C(O)N=O: 34.5 ± 0.4, 83.6 ± 0.4
- CCCOC(=O)CC(C)(C)C → C.CCCOC(=O)C=C(C)C: 18.1 ± 0.5, 104.7 ± 0.5
- CCc1c(C)noc1N → C.C=C1C(=N)ON=C1C: 29.1 ± 0.6, 77.0 ± 0.6
- CC(=N)/C(C=O)=C/F → C.N#C/C(C=O)=C/F: 8.9 ± 0.6, 103.1 ± 0.6
- C#C[C@]1([C@@H](C)O)CS1 → C.C#CC1(C=O)CS1: 15.4 ± 0.6, 92.1 ± 0.6